Computed reactions, easiest found (gas phase, no zero-point energy; reactants and products apart; machine-learned potential)

{
  "reactant": "C/C=C/CF.CBC",
  "reactions_kcal_mol": [
    {
      "product": "CCC(CF)B(C)C",
      "reaction_energy": -31.2,
      "barrier": 2.4,
      "error": 0.6,
      "type": "addition"
    },
    {
      "product": "CB(C)C(C)CCF",
      "reaction_energy": -30.9,
      "barrier": 3.4,
      "error": 0.6,
      "type": "addition"
    },
    {
      "product": "CBC(CF)C(C)C",
      "reaction_energy": -19.5,
      "barrier": 18.5,
      "error": 0.6
    },
    {
      "product": "C.CB/C(C)=C\\CF",
      "reaction_energy": -3.5,
      "barrier": 34.7,
      "error": 0.6
    }
  ]
}

{
  "reactant": "C=C/C=C\\B(O)O.C=CC(=C)OC",
  "reactions_kcal_mol": [
    {
      "product": "C=C[C@]1(OC)CCC=C[C@@H]1B(O)O",
      "reaction_energy": -34.5,
      "barrier": 30.1,
      "error": 2.2,
      "type": "[4+2] cycloaddition"
    },
    {
      "product": "C=C=C[C@H](B(O)O)[C@@](C)(C=C)OC",
      "reaction_energy": -3.9,
      "barrier": 58.2,
      "error": 2.2,
      "type": "addition"
    }
  ]
}